Calculated relative energies of isomers, kcal/mol (electronic energies, gas phase; best shapes found; machine-learned potential, ±0.6 kcal/mol)

C=C1CC=NCC1CCl  0.0
ClC[C@@H]1CN=C[C@H]2C[C@@H]12  4.9
C=NCCC(=C)/C=C/Cl  20.8
C=NCCC(=C)/C=C\Cl  22.7
C=NC1CC(=CCCl)C1  25.8

---

C[Se](=O)CCBr  0.0
C[Se+](O)[CH-]CBr  16.5
[CH2-][Se+](O)CCBr  19.5

---

CCCC(=N)CC  0.0
CC/C=C(\N)CC  2.9
CCC(N)C1CC1  15.0
C[CH-]/C([NH3+])=C/CC  69.3

---

B/C=C(/C)C(Cl)CCC=O  0.0
B/C=C(\C)C(Cl)CCC=O  0.0
B/C=C(\C)C(C=O)CCCl  1.8
BC[C@@]1(C)[C@H](C=O)C[C@@H]1Cl  6.7
BCC(=C)C(Cl)C/C=C\O  12.1